Calculated reaction path (gas phase, electronic energies; ±0.8 kcal/mol)

N=C/C=C\Cc1ccccc1 → N=C[C@@H]1[C@H]2C=C[C@@H]3C(=C2)C[C@H]13

22
reactant, positions in Å
C 0.35 -1.74 -0.12
C 1.24 -2.21 -1.00
C 2.62 -1.74 -1.17
N 3.38 -2.29 -2.04
C 0.54 -0.63 0.87
C -0.50 0.45 0.68
C -1.75 0.34 1.27
C -2.73 1.31 1.06
C -2.45 2.40 0.25
C -1.20 2.52 -0.35
C -0.23 1.55 -0.14
H -0.64 -2.18 -0.12
H 0.96 -3.01 -1.67
H 2.95 -0.92 -0.53
H 4.29 -1.85 -2.03
H 0.44 -1.04 1.88
H 1.54 -0.20 0.80
H -1.97 -0.51 1.91
H -3.70 1.21 1.52
H -3.21 3.16 0.08
H -0.98 3.37 -0.98
H 0.74 1.64 -0.60

22
transition state, 82.2 kcal/mol above the reactant
C 0.02 -1.23 0.45
C 0.17 -0.72 -0.89
C 1.47 -0.46 -1.48
N 1.65 -0.51 -2.75
C 0.92 -0.74 1.62
C 0.01 0.49 1.57
C -1.25 -0.21 1.33
C -2.27 0.39 0.52
C -1.81 1.16 -0.49
C -0.39 1.37 -0.58
C 0.38 1.40 0.62
H -0.39 -2.23 0.54
H -0.57 -1.07 -1.60
H 2.29 -0.23 -0.79
H 2.62 -0.29 -2.97
H 0.81 -1.37 2.49
H 1.97 -0.56 1.40
H -1.56 -0.89 2.12
H -3.31 0.14 0.64
H -2.46 1.55 -1.26
H -0.02 1.89 -1.45
H 1.41 1.73 0.56

22
product, +66.4 kcal/mol relative to the reactant
C -0.07 -1.11 0.44
C 0.09 -0.35 -0.90
C 1.48 -0.41 -1.46
N 1.70 -0.97 -2.58
C 0.92 -0.71 1.59
C 0.01 0.51 1.59
C -1.20 -0.34 1.24
C -2.28 0.34 0.49
C -1.85 1.16 -0.47
C -0.36 1.18 -0.65
C 0.35 1.44 0.66
H -0.23 -2.18 0.28
H -0.58 -0.79 -1.63
H 2.27 0.05 -0.86
H 2.69 -0.92 -2.81
H 0.81 -1.38 2.44
H 1.97 -0.55 1.35
H -1.53 -0.95 2.07
H -3.32 0.20 0.74
H -2.49 1.76 -1.10
H -0.04 1.81 -1.47
H 1.37 1.81 0.62

Bond lengths, start to saddle to product (Å; atoms in order): C1–C7 3.27, 1.85, 1.59; C2–C10 5.37, 2.18, 1.61